Lowest calculated barriers found (gas phase, no zero-point energy; reactants and products apart; closed-shell steps only; from a machine-learned potential)

FC1(Cl)NN1CCl
→ F/C(Cl)=[NH+]/[N-]CCl: activation energy 179 ± 2 kJ/mol, ΔE 58 ± 2 kJ/mol
→ F/C(Cl)=[NH+]\[N-]CCl: activation energy 189 ± 2 kJ/mol, ΔE 59 ± 2 kJ/mol
→ F/C(=N\CCl)NCl: activation energy 199 ± 9 kJ/mol, ΔE -61 ± 2 kJ/mol
→ NC(F)(Cl)/N=C/Cl: activation energy 223 ± 9 kJ/mol, ΔE -175 ± 2 kJ/mol
→ C=NC(F)(Cl)NCl: activation energy 226 ± 9 kJ/mol, ΔE -30 ± 2 kJ/mol
→ NC(F)(Cl)/N=C\Cl: activation energy 232 ± 9 kJ/mol, ΔE -159 ± 2 kJ/mol
→ ClCN1N=C1Cl.F: activation energy 265 ± 2 kJ/mol, ΔE 104 ± 2 kJ/mol


C[SiH](C)ONC(=S)CO
→ C[SiH](C)O/N=C(/S)CO: activation energy 144 ± 3 kJ/mol, ΔE 8 ± 3 kJ/mol
→ C[SiH](C)ONC1(S)CO1: activation energy 213 ± 3 kJ/mol, ΔE 108 ± 3 kJ/mol
→ C[Si](C)(O)NC(=S)CO: activation energy 232 ± 3 kJ/mol, ΔE -329 ± 3 kJ/mol
→ C[Si](C)([O-])/[NH+]=C(\S)CO: activation energy 238 ± 9 kJ/mol, ΔE -158 ± 3 kJ/mol
→ CO[SiH](C)NC(=S)CO: activation energy 251 ± 9 kJ/mol, ΔE -212 ± 3 kJ/mol
→ C[SiH](C)ON/C(S)=C\O: activation energy 253 ± 3 kJ/mol, ΔE 45 ± 3 kJ/mol
→ CO.C[SiH](C)ON=C=S: activation energy 381 ± 3 kJ/mol, ΔE 117 ± 3 kJ/mol
→ C=O.C[SiH](C)ONC=S: activation energy 408 ± 3 kJ/mol, ΔE 104 ± 3 kJ/mol


C=C1C[C@H]2C[C@]1(S)O2
→ C=C1CC(O)CC1=S: activation energy 178 ± 2 kJ/mol, ΔE -106 ± 2 kJ/mol
→ C=CCC(=C)C(=O)S: activation energy 197 ± 2 kJ/mol, ΔE -87 ± 2 kJ/mol
→ C=C1CC(C)OC1=S: activation energy 260 ± 2 kJ/mol, ΔE -131 ± 2 kJ/mol
→ C=C1C=CCC1(O)S: activation energy 291 ± 2 kJ/mol, ΔE -98 ± 2 kJ/mol
→ C=CCC1CC(=S)O1: activation energy 294 ± 2 kJ/mol, ΔE -45 ± 2 kJ/mol


CCC1(SS)N=CCN(C)N1
→ CCC1=NN(C)CC=N1.SS: activation energy 143 ± 3 kJ/mol, ΔE 37 ± 3 kJ/mol
→ C=C.CN1CCN=C(SS)N1: activation energy 262 ± 3 kJ/mol, ΔE 95 ± 3 kJ/mol
→ CCC1=NC=CN(C)N1.SS: activation energy 288 ± 3 kJ/mol, ΔE 78 ± 3 kJ/mol
→ CC/C(=N/N(C)CC=N)SS: activation energy 301 ± 9 kJ/mol, ΔE 36 ± 3 kJ/mol
→ C=NC/C=N\C(N)(CC)SS: activation energy 319 ± 3 kJ/mol, ΔE -18 ± 3 kJ/mol
→ CC.CN1CC=NC(SS)=N1: activation energy 446 ± 3 kJ/mol, ΔE 46 ± 3 kJ/mol


CC#CC=C=N.S=C(Br)C1CS1
→ CC1=C=CC(=N)S[C@]1(Br)[C@H]1CS1: activation energy 66 ± 4 kJ/mol, ΔE -111 ± 4 kJ/mol
→ CC1=C=CC(=N)S[C@]1(Br)[C@@H]1CS1: activation energy 82 ± 4 kJ/mol, ΔE -102 ± 4 kJ/mol


Cc1c[nH]c(=O)nn1
→ Cc1cnc(O)nn1: activation energy 155 ± 2 kJ/mol, ΔE -33 ± 2 kJ/mol
→ Cc1cnc(=O)[nH]n1: activation energy 266 ± 2 kJ/mol, ΔE -51 ± 2 kJ/mol
→ CC1=NN2C(=O)N2C1: activation energy 309 ± 2 kJ/mol, ΔE 183 ± 2 kJ/mol